COC(=O)OC[SiH3] with 14 partners: lowest calculated barriers found (gas phase, electronic energies; reactants and products apart; closed-shell steps only; ±0.7 kcal/mol)

- methylamine → CNC(=O)OC.OC[SiH3] (barrier 35.0 kcal/mol, reaction energy -3.4 kcal/mol)
- phosphine → COC(O)(P)OC[SiH3] (barrier 60.0 kcal/mol, reaction energy +12.4 kcal/mol)
- isoprene → C/C=C(\C)C[SiH2]COC(=O)OC (barrier 50.7 kcal/mol, reaction energy -30.6 kcal/mol)
- dimethylborane → COC(OC[SiH3])OB(C)C (barrier 12.3 kcal/mol, reaction energy -32.6 kcal/mol)
- methanethiol → COC(O)(OC[SiH3])SC (barrier 41.9 kcal/mol, reaction energy +8.7 kcal/mol)
- trimethylamine → C.CN(C)COC(=O)OC[SiH3] (barrier 77.7 kcal/mol, reaction energy -9.6 kcal/mol)
- acetic acid → COC(O)(OC[SiH3])OC(C)=O (barrier 17.4 kcal/mol, reaction energy +8.7 kcal/mol)
- pyridine → COC(=O)OC[SiH2]C1C=CCN=C1 (barrier 40.8 kcal/mol, reaction energy +0.7 kcal/mol)
- pyrrole → COC(O)(OC[SiH3])n1cccc1 (barrier 51.6 kcal/mol, reaction energy +6.8 kcal/mol)
- 1,3-butadiene → C/C=C\C[SiH2]COC(=O)OC (barrier 31.2 kcal/mol, reaction energy -32.2 kcal/mol)
- ethanol → CCOC(=O)OC.OC[SiH3] (barrier 47.4 kcal/mol, reaction energy +0.6 kcal/mol)
- silane → COC(O[SiH3])OC[SiH3] (barrier 40.6 kcal/mol, reaction energy -19.1 kcal/mol)
- furan → COC(=O)OC[SiH2]C1C=CCO1 (barrier 37.4 kcal/mol, reaction energy -7.0 kcal/mol)
- hydrogen sulfide → COC(O)(S)OC[SiH3] (barrier 38.0 kcal/mol, reaction energy +12.5 kcal/mol)